Calculated relative energies of isomers, kcal/mol (electronic energies, gas phase; best shapes found)

CCC(=O)N(CN)CCS  0
CCC1(O)SCCN1CN  8 ± 1
CCC1(O)NCN1CCS  27 ± 1

CC1=NCCC1(CF)C(=O)Cl  0
C=C1NCCC1(CF)C(=O)Cl  7 ± 1
FC[C@@]12CCN=C1CO[C@H]2Cl  20 ± 1
C=NC(=C)C(C)(CF)C(=O)Cl  26 ± 1
O[C@@]1(Cl)CC2=NCC[C@]21CF  34 ± 1

CNC1=CCC(C)CO1  0
CN/C=C/CC(C)C=O  10 ± 1
C=CC(NC)O/C=C/C  27 ± 1
C/C=C/O[C@@H]1[C@@H](C)N1C  36 ± 1
C=C[C-](NC)/[O+]=C/CC  64 ± 2

CCC(C)=[N+]=C/C=C\F  0
CC(C)(C)[N+]#C/C=C\F  2 ± 1
CC1(C)C[N+]1=C=CCF  37 ± 1

C=C(O)C#CC#CC  0
C=C=C=C=CC(=C)O  7 ± 1
C=C1O/C1=C/C#CC  21 ± 1
CC=C=C=C1C=C1O  37 ± 1
CC1=C=C=C=C(O)C1  55 ± 1

CS[C@H]1C(=N)CN(C)[C@@H]1C  0
C=N[C@H](C)[C@@H](SC)C(=C)N  12 ± 1
CS[C@@H]1[C@H]2CN2C[C@]1(C)N  15 ± 1
CS[C@@H]1[C@@H](C)N2CC1(N)C2  18 ± 1
CSCC(C)N1CC(=N)C1  22 ± 1